Loss of propene: 10 computed examples (gas phase, electronic energies; products apart; closed-shell steps only)

barrier, reaction energy in kcal/mol
- C=C(C)OC(/C=C/F)=C(\[SiH3])S → C=CC.O=C(/C=C/F)C(=[SiH2])S: 62 ± 1, 29 ± 1
- CCCCP(CC)CO → C=CC.CCP(C)CO: 92 ± 2, 22 ± 1
- C=CCC(O)C(=C)S → C=C(S)C=O.C=CC: 45 ± 1, 9 ± 1
- CC#CC(=S)OCCC → C=CC.CC#CC(=O)S: 47 ± 1, 15 ± 1
- CCCOC(C)(O)OCN → C=CC.CC(O)(O)OCN: 72 ± 1, 15 ± 1
- CCCC1C=N1 → C1=CN1.C=CC: 72 ± 1, 59 ± 1
- CCCOC#CC(C)=O → C=CC.CC(=O)C=C=O: 30 ± 1, -19 ± 1
- CCCOC#CC(C)=O → C=CC.CC(=O)C#CO: 60 ± 1, 18 ± 1
- CCCN/C=N/CC → C=CC.CCNC=N: 57 ± 1, 19 ± 1
- CC(C)C/N=C/CF → C=CC.C=NCCF: 59 ± 1, 27 ± 1